Easiest reactions found, calculated (electronic energies, gas phase; relative to separate molecules; products apart, ions in contact; closed-shell steps only; machine-learned potential)

**CC(=O)CC#N.O=C=NSC=O**
1. C=C(CC#N)OC(O)SN=C=O; barrier 161 ± 4 kJ/mol; energy change 36 ± 4 kJ/mol
2. CC(=O)C=C=N/C(O)=N\SC=O; barrier 214 ± 4 kJ/mol; energy change 64 ± 4 kJ/mol
3. CC(=O)C(C#N)N(C=O)SC=O; barrier 286 ± 9 kJ/mol; energy change -20 ± 4 kJ/mol
4. C=C([O-])CC#N.O=C/N=[S+]/C=O; barrier 316 ± 9 kJ/mol; energy change 260 ± 9 kJ/mol
5. C=C([O-])CC#N.O=CS[N+]#CO; barrier 389 ± 9 kJ/mol; energy change 348 ± 9 kJ/mol
**CC1=C(/N=C(/C)Cl)CCN1**
1. C/C=N/C1=CCNC1(C)Cl; barrier 291 ± 3 kJ/mol; energy change 8 ± 3 kJ/mol
2. CC1=NCC/C1=N\C(C)Cl; barrier 389 ± 3 kJ/mol; energy change -22 ± 3 kJ/mol
**C=C(C)CC(O)=C=O**
1. CC1(C)CC(=O)C1=O; barrier 141 ± 1 kJ/mol; energy change -86 ± 1 kJ/mol
2. C=C(C)COC#CO; barrier 251 ± 1 kJ/mol; energy change 178 ± 1 kJ/mol
3. C=C(C)C=C=C=O.O; barrier 313 ± 1 kJ/mol; energy change 55 ± 1 kJ/mol
**COP(=O)(OC)[C@@H]1CCC[C@@H]1C(N)=O**
1. COP1(O)(OC)NC(=O)C2CCCC21; barrier 164 ± 4 kJ/mol; energy change 83 ± 4 kJ/mol
2. COP(O)(OC)=C1CCCC1C(N)=O; barrier 281 ± 4 kJ/mol; energy change 185 ± 4 kJ/mol
3. C=O.CO[PH](=O)C1CCCC1C(N)=O; barrier 391 ± 4 kJ/mol; energy change 189 ± 4 kJ/mol
4. COP(=O)(NC(=O)C1CCCC1)OC; barrier 420 ± 4 kJ/mol; energy change -21 ± 4 kJ/mol
**C=C=C(C)C(=O)OC**
1. C#C/C(C)=C(\O)OC; barrier 226 ± 2 kJ/mol; energy change 98 ± 1 kJ/mol
2. C#CC(C)=C=O.CO; barrier 285 ± 1 kJ/mol; energy change 185 ± 1 kJ/mol
**CC1=C(F)C(O)C1**
1. C=C(C)/C(F)=C/O; barrier 128 ± 2 kJ/mol; energy change -43 ± 2 kJ/mol
2. C[C@@H]1C[C@H]2O[C@@]12F; barrier 323 ± 2 kJ/mol; energy change 49 ± 2 kJ/mol
3. CC(C)=C(F)C=O; barrier 331 ± 2 kJ/mol; energy change -69 ± 2 kJ/mol
4. C=C1CC=C1F.O; barrier 337 ± 2 kJ/mol; energy change 67 ± 2 kJ/mol
5. C[C@@]12C[C@H]1[C@@]2(O)F; barrier 341 ± 9 kJ/mol; energy change 51 ± 2 kJ/mol
6. CC1=C(C(O)F)C1; barrier 382 ± 2 kJ/mol; energy change 77 ± 2 kJ/mol
**C=COC(COCC)SC**
1. CC=O.CCO/C=C\SC; barrier 187 ± 3 kJ/mol; energy change 15 ± 3 kJ/mol
2. CCC=O.CCOCC=S; barrier 327 ± 3 kJ/mol; energy change 22 ± 3 kJ/mol
3. C#C.CCOCC(O)SC; barrier 344 ± 3 kJ/mol; energy change 134 ± 3 kJ/mol
4. CCOC[C@@H]1O[C@H](C)CS1; barrier 373 ± 3 kJ/mol; energy change -91 ± 3 kJ/mol
**C[C@@H]1C[C@@H](C)[C@](C)(N)N1**
1. CC(=N)[C@H](C)C[C@@H](C)N; barrier 220 ± 3 kJ/mol; energy change 30 ± 3 kJ/mol
2. CC1=N[C@H](C)C[C@H]1C.N; barrier 236 ± 3 kJ/mol; energy change 24 ± 3 kJ/mol
3. C=C1N[C@H](C)C[C@H]1C.N; barrier 274 ± 3 kJ/mol; energy change 56 ± 3 kJ/mol
4. C=C(N)[C@H](C)C[C@@H](C)N; barrier 309 ± 3 kJ/mol; energy change 51 ± 3 kJ/mol
5. CC1=C(C)NC(C)C1.N; barrier 314 ± 3 kJ/mol; energy change 49 ± 3 kJ/mol
6. C.C[C@@H]1C[C@@H](C)C(N)=N1; barrier 334 ± 3 kJ/mol; energy change 10 ± 3 kJ/mol
7. C[C@@H]1CCCN[C@@]1(C)N; barrier 478 ± 3 kJ/mol; energy change -5 ± 3 kJ/mol
**N[C@@]1(O)[C@@H](O)ON1[SiH3]**
1. N=C(O)C(O)ON[SiH3]; barrier 161 ± 2 kJ/mol; energy change -36 ± 2 kJ/mol
2. NC(O)(C=O)N(O)[SiH3]; barrier 171 ± 2 kJ/mol; energy change -30 ± 2 kJ/mol
**CC1=NCC12OCO2**
1. C=O.CC1=NCC1=O; barrier 165 ± 2 kJ/mol; energy change -13 ± 2 kJ/mol
2. C=C1NCC12OCO2; barrier 326 ± 2 kJ/mol; energy change 27 ± 2 kJ/mol
3. C/N=C(/C)[C@]12O[C@@H]1O2; barrier 335 ± 2 kJ/mol; energy change 154 ± 3 kJ/mol
**C/C(=N\C1CC1)C(N)=O**
1. C/C(=N\C1CC1)C(=N)O; barrier 205 ± 3 kJ/mol; energy change 61 ± 3 kJ/mol
2. CC1(C(N)=O)CCC=N1; barrier 228 ± 9 kJ/mol; energy change -105 ± 3 kJ/mol
3. C=C(/N=C/CC)C(N)=O; barrier 238 ± 3 kJ/mol; energy change -27 ± 3 kJ/mol
4. C/C=C/N=C(\C)C(N)=O; barrier 249 ± 9 kJ/mol; energy change -42 ± 3 kJ/mol
**CC1=C(S)N2OC2O1**
1. CC(=O)/C(S)=N\C=O; barrier 11 ± 2 kJ/mol; energy change -209 ± 2 kJ/mol